Computed reactions, easiest found (gas phase, electronic energies; relative to separate molecules)

Reactant: CC#C/C=C(/C)CC
Product: CC=C=C/C(C)=C/C
Barrier: 213 ± 1 kJ/mol
Reaction energy: 8 ± 1 kJ/mol

Reactant: CC#C/C=C(/C)CC
Product: CC=C=C/C(C)=C\C
Barrier: 225 ± 2 kJ/mol
Reaction energy: 8 ± 1 kJ/mol

Reactant: CC#C/C=C(/C)CC
Product: CC=C=CC1(C)CC1
Barrier: 285 ± 8 kJ/mol
Reaction energy: 54 ± 1 kJ/mol

Reactant: CC#C/C=C(/C)CC
Product: C=C=C=CC(C)CC
Barrier: 324 ± 1 kJ/mol
Reaction energy: 66 ± 1 kJ/mol

Reactant: CC#C/C=C/C=C\Cl
Product: CC#C[C@H]1C=C[C@H]1Cl
Barrier: 214 ± 2 kJ/mol
Reaction energy: 64 ± 2 kJ/mol

Reactant: C=C/C=C\F.NN
Product: NNC/C=C\CF
Barrier: 167 ± 2 kJ/mol
Reaction energy: -60 ± 2 kJ/mol

Reactant: C=C/C=C\F.NN
Product: C=CCC(F)NN
Barrier: 216 ± 2 kJ/mol
Reaction energy: -112 ± 2 kJ/mol

Reactant: C=C/C=C\F.NN
Product: C=CC(CF)NN
Barrier: 257 ± 2 kJ/mol
Reaction energy: -73 ± 2 kJ/mol

Reactant: ClC[SiH2]C1=C2[CH-][S+]21
Product: S=CC#C[SiH2]CCl
Barrier: 37 ± 9 kJ/mol
Reaction energy: -270 ± 2 kJ/mol

Reactant: ClC[SiH2]C1=C2[CH-][S+]21
Product: C#CC(=S)[SiH2]CCl
Barrier: 49 ± 9 kJ/mol
Reaction energy: -233 ± 2 kJ/mol